Addition: 15 computed examples (gas phase, electronic energies; relative to separate molecules; closed-shell steps only)

(barrier, reaction energy; kcal/mol)
C=P(C)(C)C.FC(F)(F)C1CN1>>CP(C)(C)(C)N1CC1C(F)(F)F  7.5 ± 0.8  -8.4 ± 0.8
C=P(C)(C)C.OC1CN1>>CP(C)(C)(C)N1CC1O  10.8 ± 0.6  -13.0 ± 0.6
C=CN(C)C.O=C(O)C1CN1>>C[C@@H](OC(=O)[C@@H]1CN1)N(C)C  12.6 ± 0.8  -17.7 ± 0.8
C[C@@H](Cl)[C@@H](F)P.O=C=C1C2=CC12>>C[C@@H](Cl)[C@@H](F)PC(=O)C1=C2C[C@@H]21  22.7 ± 2.2  -37.5 ± 0.9
C=CO.N#CC1CN1>>N=C(CC=O)C1CN1  24.4 ± 0.6  -18.4 ± 0.6
CC(=O)CC1CN1.Cl>>C[C@@](O)(Cl)C[C@@H]1CN1  25.1 ± 0.6  -8.0 ± 0.6
C=C(N)C=O.NC/N=C(\S)Cl>>C=C(N)C(O)S/C(Cl)=N\CN  28.5 ± 0.8  -6.9 ± 0.8
O=C(O)C1CN1.Oc1ccccc1>>O=C1C=CC=C[C@@H]1C(O)(O)[C@@H]1CN1  35.1 ± 1.0  18.1 ± 0.9
[SiH3]C1CN1.c1c[nH]cn1>>C1=NCN[C@@H]1[SiH2][C@H]1CN1  39.1 ± 0.6  0.2 ± 0.6
C=CC1CN1.Cl>>ClCCC1CN1  43.2 ± 0.4  -19.4 ± 0.4
BO.c1ccc(OC2CN2)cc1>>OB[C@@H]1C=CCC=C1O[C@@H]1CN1  43.9 ± 0.9  -0.4 ± 0.9
C=C/C=C/OC.NC1CN1>>C/C=C\[C@@H](OC)[C@H]1N[C@@H]1N  52.9 ± 0.7  -21.3 ± 0.7
O=C(O)C1CN1.c1ccoc1>>O=C(O)[C@@H]1N[C@H]1[C@H]1C=CCO1  66.8 ± 0.8  -6.2 ± 0.8
CC(=O)C1CN1.c1cc[nH]c1>>CC(=O)[C@@H]1N[C@H]1[C@@H]1C=CCN1  67.5 ± 0.8  3.3 ± 0.8
C=CC=C.c1coc(C2CN2)c1>>C/C=C/Cc1ccoc1C1CN1  73.5 ± 0.8  -23.8 ± 0.8